Isomers by computed energy, kcal/mol (electronic energies, gas phase; best shapes found)

isomer,energy
ClC1CC=NC1,0.0
C=C(Cl)/C=C/N,11.1 ± 0.4
C=C(Cl)CC=N,14.8 ± 0.4
Cl[C@@]12CN[C@@H]1C2,40.9 ± 0.4

isomer,energy
CB(C)CC/C=C(/C)C=N,0.0
CC/C=C(\C=N)CB(C)C,1.3 ± 0.7
C=C(C)C(C)(C=N)B(C)C,4.3 ± 0.7
C=CCC(C)(C=N)B(C)C,5.8 ± 0.7
CB(C)C(C)(C=N)C1CC1,12.5 ± 0.7

isomer,energy
C/C(=N\O)[C@@H](C)[Si@@H](N)O,0.0
C[C@@H]1[C@H](CO)N(O)[Si@H]1N,41.8 ± 0.6
CC([SiH2]N)/C(CO)=N/O,50.0 ± 0.6

isomer,energy
OC[C@@H]1C[C@H](S)[SiH2]1,0.0
CC(CO)C([SiH3])=S,2.0 ± 0.5
O/C=C/CC([SiH3])S,2.0 ± 0.5
OCCCC([SiH3])=S,2.4 ± 0.5
OC[C@@H]1C[C@]1([SiH3])S,8.8 ± 0.5
CC(CO)C(=[SiH2])S,21.2 ± 0.5

isomer,energy
C#CCCC(N)=S,0.0
C=C=CCC(N)=S,0.2 ± 0.5
C=C(N)SC1=CC1,35.6 ± 0.5
C=C([NH-])[S+]=C1CC1,65.8 ± 2.1

isomer,energy
C[C@@H]1C[C@]2(C)C[C@H]1CC2=C=O,0.0
C=C1C[C@@H](CC=C=O)[C@H](C)C1,13.8 ± 0.4
CC1=C[C@@H](C)[C@H](CC#CO)C1,40.1 ± 0.4